Calculated relative energies of isomers, kcal/mol (electronic energies, gas phase; best shapes found; ±0.5 kcal/mol)

isomer,energy
CC1(O)C=COCC1=O,0
C=C1OCC(=O)C1(C)O,2
C=C1[C@H](O)C(=O)[C@@]1(C)O,20
C#CC(C)(O)C(=O)CO,26
C=C1OC1(C)C(=O)CO,27
C#CC(C)(O)/C(O)=C\O,40
C#C[C@]1(C)O[C@@]1(O)CO,42

isomer,energy
C=C(Br)CNC(=N)SC,0
CS[C@]12C[C@](C)(Br)N1N2,39
C=C(Br)CC1(SC)NN1,39
C=C(Br)C/C(=[NH+]\[NH-])SC,42